Calculated reactions (electronic energies, gas phase; closed-shell steps only; from a machine-learned potential)

Reactant: NCN(N)C(N)=C=O
Product: N=[N+](CN)/C(N)=C/[O-]
Barrier: 28.9 ± 0.6 kcal/mol

Reactant: NCN(N)C(N)=C=O
Product: N/C=[N+](N)\C(N)=C\[O-]
Barrier: 29.2 ± 0.6 kcal/mol

Reactant: NCN(N)C(N)=C=O
Product: N=NCN.NC#CO
Barrier: 48.8 ± 0.6 kcal/mol

Reactant: NCN(N)C(N)=C=O
Product: [NH-]C(=C=O)[NH+](N)CN
Barrier: 55.3 ± 0.6 kcal/mol

Reactant: NCN(N)C(N)=C=O
Product: NCN1NC(O)=C1N
Barrier: 62.4 ± 0.6 kcal/mol

Reactant: NCN(N)C(N)=C=O
Product: NCC(=O)/C(N)=N\N
Barrier: 65.0 ± 2.1 kcal/mol

* * *

Reactant: CNSC#CC(C)N
Product: C=N.CC(N)C=C=S
Barrier: 35.0 ± 0.6 kcal/mol

Reactant: CNSC#CC(C)N
Product: CC(N)=C=C=S.CN
Barrier: 51.6 ± 0.6 kcal/mol

Reactant: CNSC#CC(C)N
Product: CNSC1=[C-]C(C)[NH2+]1
Barrier: 55.8 ± 0.6 kcal/mol

Reactant: CNSC#CC(C)N
Product: C/N=[S+]/[C-]=C/C(C)N
Barrier: 66.1 ± 0.6 kcal/mol

Reactant: CNSC#CC(C)N
Product: C#CSNC.CC=N
Barrier: 74.6 ± 0.6 kcal/mol

* * *

Reactant: CSC(C)(O)/N=C(/C)O
Product: CS/C(C)=N/C(C)=O.O
Barrier: 20.7 ± 0.7 kcal/mol

Reactant: CSC(C)(O)/N=C(/C)O
Product: CS/C(C)=N\C(C)=O.O
Barrier: 22.5 ± 0.6 kcal/mol

Reactant: CSC(C)(O)/N=C(/C)O
Product: CC(=N)O.CSC(C)=O
Barrier: 41.7 ± 0.6 kcal/mol

Reactant: CSC(C)(O)/N=C(/C)O
Product: C/C(O)=N/C(C)O.C=S
Barrier: 48.5 ± 0.6 kcal/mol

* * *

Reactant: C=C1CCCC(=S)C1=C
Product: S=C1CCCC2=C1CC2
Barrier: 38.3 ± 0.6 kcal/mol

Reactant: C=C1CCCC(=S)C1=C
Product: C=CCC(=C)C(=C)C=S
Barrier: 68.3 ± 0.7 kcal/mol

Reactant: C=C1CCCC(=S)C1=C
Product: C=C1CCC=C2SC12C
Barrier: 83.1 ± 2.1 kcal/mol

* * *

Reactant: O=CBC1=NCCC1
Product: C1CN=C(B2CO2)C1
Barrier: 40.6 ± 0.6 kcal/mol

Reactant: O=CBC1=NCCC1
Product: O=C/[BH-]=C1/CCC=[NH+]1
Barrier: 58.8 ± 0.7 kcal/mol

Reactant: O=CBC1=NCCC1
Product: O=C/B=C1\CCCN1
Barrier: 62.4 ± 0.6 kcal/mol

Reactant: O=CBC1=NCCC1
Product: O/C=[BH-]/C1=[N+]=CCC1
Barrier: 64.4 ± 0.6 kcal/mol

Reactant: O=CBC1=NCCC1
Product: O=CBC1C=NCC1
Barrier: 77.8 ± 2.1 kcal/mol

* * *

Reactant: O=CSC[BH2-][S+]=C=C(O)S
Product: O=C(S)C1=[S+][BH2-]CSC1O
Barrier: 29.6 ± 0.8 kcal/mol

Reactant: O=CSC[BH2-][S+]=C=C(O)S
Product: O=CSC[BH2-]/[S+]=C\C(O)=S
Barrier: 32.7 ± 0.7 kcal/mol

* * *

Reactant: C=C(Br)COC(OS)C(C)C
Product: C=C(C)Br.CC(C)C(=O)OS
Barrier: 45.8 ± 0.8 kcal/mol

Reactant: C=C(Br)COC(OS)C(C)C
Product: C=C(Br)COC([SH]=O)C(C)C
Barrier: 55.5 ± 2.1 kcal/mol

Reactant: C=C(Br)COC(OS)C(C)C
Product: C=C(Br)COS.CC(C)C=O
Barrier: 58.8 ± 0.8 kcal/mol

Reactant: C=C(Br)COC(OS)C(C)C
Product: Br.C#CCOC(OS)C(C)C
Barrier: 70.2 ± 0.8 kcal/mol

Reactant: C=C(Br)COC(OS)C(C)C
Product: CC(C)C(OS)OC/C=C\Br
Barrier: 93.7 ± 0.8 kcal/mol

* * *

Reactant: C[Si@@H](N)[C@@H](F)[C@@H](CCl)C(N)N
Product: C[Si@@H](N)[C@@H](F)[C@H](C=N)CCl.N
Barrier: 60.8 ± 0.8 kcal/mol